Computed activation energies (electronic energies, gas phase; machine-learned potential, ±0.6 kcal/mol)

O[C@@]1(Cl)O[C@@H]1CC#CF
  Cl.O=C1OC1CC#CF   barrier 30.5 kcal/mol
  O=C(Cl)C(O)CC#CF   barrier 37.7 kcal/mol
  O=C(O)C(Cl)CC#CF   barrier 41.2 kcal/mol
  O[C@@]1(Cl)OC(F)=C2C[C@@H]21   barrier 51.6 kcal/mol
  OC(O)(Cl)/C=C/C#CF   barrier 54.0 kcal/mol
  OC(O)(Cl)/C=C\C#CF   barrier 58.0 kcal/mol


C=C(C(=O)O)C(=C=O)/C=N/C
  C[N+]1=CC(=C=O)/C(=C(/[O-])O)C1   barrier 32.7 kcal/mol
  C=C1C(=O)OC(O)=C1/C=N/C   barrier 49.6 kcal/mol
  C=C1C(=C=NC)C(=O)OC1O   barrier 89.8 kcal/mol